Hydrogen transfer between molecules: 4 computed examples (gas phase, no zero-point energy; relative to the pair in contact; products in contact; from a machine-learned potential)

(reaction energy; kcal/mol)
C#CC/C=C\C#N.C=[N+]([O-])[O-]>>C=[N+]([O-])O.[CH-]=C=C/C=C\C#N  4.5 ± 0.8
C#CC/C=C\C#N.C=[N+]([O-])[O-]>>C#CC/C=[C-]\C#N.C[N+](=O)[O-]  17.8 ± 0.8
C/C=C/Br.C=[N+]([O-])[O-]>>C/C=[C-]/Br.C[N+](=O)[O-]  18.4 ± 0.6
F.[C-]#CC=O>>C#CC=O.[F-]  16.1 ± 0.4